Computed activation energies (electronic energies, gas phase; from a machine-learned potential)

**CC(F)OC1=CCOC1**
* C=CF.O=C1CCOC1, activation energy 54.8 ± 0.6 kcal/mol
* C=COC1=CCOC1.F, activation energy 58.0 ± 0.6 kcal/mol  (loss of hydrogen fluoride)
* C=C(CC=O)OC(C)F, activation energy 67.2 ± 2.1 kcal/mol
* C=CF.OC1=CCOC1, activation energy 75.3 ± 0.6 kcal/mol

**BC(O)(CC=C)C(C)=O**
* CC(=O)C1(O)BCCC1, activation energy 8.6 ± 0.7 kcal/mol
* C=CCBC(O)C(C)=O, activation energy 34.5 ± 0.6 kcal/mol
* BC(O)(CC=C)C(=C)O, activation energy 68.4 ± 0.7 kcal/mol  ([1,3] hydrogen shift)
* BC1(C(C)=O)CCCO1, activation energy 73.2 ± 0.7 kcal/mol